Computed reactions and barriers (electronic energies, gas phase; products apart; closed-shell steps only; from a machine-learned potential)

C[C:1]1([F:2])C(=C=O)CN[CH2:3]1 → C[C:1]1=[CH:3]NCC1=C=O.[FH:2] (loss of hydrogen fluoride): broken C1–F2, C3–H4; formed F2–H4; barrier 54 ± 1 kcal/mol, ΔE 13 ± 1 kcal/mol

F[C:2]1([CH3:1])CNC[C:3]1=C=[O:4] → F[C:2](CNC[C:3]#C[OH:4])=[CH2:1] (rearrangement): broken C1–H5, C2–C3; formed O4–H5; barrier 71 ± 1 kcal/mol, ΔE 53 ± 1 kcal/mol

C[C:1]1(F)C(=C=O)C[NH:3][CH2:2]1 → C[CH:1](F)C(=C=O)C[N:3]=[CH2:2] (rearrangement): broken C1–C2, N3–H4; formed C1–H4; barrier 105 ± 1 kcal/mol, ΔE 16 ± 1 kcal/mol

CCCC(=[CH2:1])[CH2:2][C:3](N)=[NH:4] → CCCC([CH3:1])=[CH2:2].N[C:3]#[N:4] (fragmentation): broken C2–C3, N4–H5; formed C1–H5; barrier 51 ± 1 kcal/mol, ΔE 19 ± 1 kcal/mol

CCCC(=[CH2:1])[CH2:2][C:3](=N)[NH2:4] → CCCC([CH3:1])=[CH2:2].N=[C:3]=[NH:4] (fragmentation): broken C2–C3, N4–H5; formed C1–H5; barrier 61 ± 1 kcal/mol, ΔE 22 ± 1 kcal/mol

C=C(CCC)C[C:1](=[NH:2])[NH2:3] → C=C(CCC)C[C:1]#[N:2].[NH3:3] (loss of ammonia): broken C1–N3, N2–H4; formed N3–H4; barrier 67 ± 1 kcal/mol, ΔE 9 ± 1 kcal/mol

CCC[C:2](=[CH2:1])[CH2:3]C(N)=[NH:4] → CCC[C:2]#[CH:1].NC(=[CH2:3])[NH2:4] (fragmentation): broken C1–H5, C2–C3; formed N4–H5; barrier 75 ± 1 kcal/mol, ΔE 45 ± 1 kcal/mol

CCC[C:2](CC(N)=[NH:3])=[CH2:1] → CCC[C:2]1([CH3:1])CC(N)=[N:3]1 (rearrangement): broken N3–H4; formed C1–H4, C2–N3; barrier 85 ± 1 kcal/mol, ΔE 5 ± 1 kcal/mol

C(CCC/C=[O+:2]/[c:3]1ccccc1)=[CH2:1] → C(CCC[CH+][CH2:1][c:3]1ccccc1)=[O:2] (shift of a group): broken O2–C3; formed C1–C3; barrier 57 ± 1 kcal/mol, ΔE 9 ± 1 kcal/mol

CCCC#C[SiH2]C=[C:1]=[CH:2][NH2:3] → CCCC#C[SiH2]/C=[C:1]1/[CH2:2][NH:3]1 (rearrangement): broken N3–H4; formed C1–N3, C2–H4; barrier 78 ± 2 kcal/mol, ΔE 10 ± 1 kcal/mol

NC=C=C[SiH2:4][C:3]#[C:2]CC[CH3:1] → NC=C=C[SiH2:4][C:2]1=[CH:3][CH2:1]CC1 (rearrangement): broken C1–H5, C3–Si4; formed C1–C3, C2–Si4, C3–H5; barrier 83 ± 1 kcal/mol, ΔE -20 ± 1 kcal/mol

CCN1CC(N)=C([SH:1])C1[NH:2]C → CCN1CC(N)=C([S-:1])C1[NH2+:2]C ([1,4] hydrogen shift): broken S1–H3; formed N2–H3; barrier 12 ± 1 kcal/mol, ΔE 10 ± 1 kcal/mol

CCN1CC(N)=[C:1]([SH:2])C1NC → CCN1CC(=[NH2+])[C@H:1]([S-:2])[C@H]1NC ([1,2] hydrogen shift): broken S2–H3; formed C1–H3; barrier 41 ± 1 kcal/mol, ΔE 20 ± 1 kcal/mol

CC[N:1]1C(NC)[C:3](S)=C(N)[CH2:2]1 → CC[N:1]1[C@H](NC)[C@:3]1(S)C(N)=[CH2:2] ([1,3] shift of a group): broken N1–C2; formed N1–C3; barrier 75 ± 2 kcal/mol, ΔE 26 ± 1 kcal/mol

CC/[CH:1]=C/[S:2][CH2:3]C=[S:4] → CC[CH:1](C=[S:2])[S:4]C=[CH2:3] ([3,3] sigmatropic shift): broken S2–C3; formed C1–S4; barrier 16 ± 1 kcal/mol, ΔE 1 ± 1 kcal/mol

CC/[CH:1]=[CH:2]/S[CH2:3]C=[S:4] → CC[CH2:1][CH:2]1S[CH:3]=C[S:4]1 (rearrangement): broken C3–H5; formed C1–H5, C2–S4; barrier 51 ± 2 kcal/mol, ΔE -20 ± 1 kcal/mol

C#CC(=[O:1])[N:2]1C[N:3]1[CH2:4]C → C#C/C([OH:1])=[N:2]/C/[N:3]=[CH:4]/C (rearrangement): broken N2–N3, C4–H5; formed O1–H5; barrier 30 ± 1 kcal/mol, ΔE -32 ± 1 kcal/mol

C#CC(=O)[N:1]1C[N:2]1[CH2:3]C → C#CC(=O)[NH:1]C/[N:2]=[CH:3]/C (rearrangement): broken N1–N2, C3–H4; formed N1–H4; barrier 49 ± 1 kcal/mol, ΔE -44 ± 1 kcal/mol

C#CC(=O)[N:1]1C[N:2]1[CH2:3][CH3:4] → C#CC(=O)[N:1](C[N:2]=[CH2:3])[CH3:4] (rearrangement): broken N1–N2, C3–C4; formed N1–C4; barrier 73 ± 2 kcal/mol, ΔE -32 ± 1 kcal/mol

O=[C:3]([C:2]#[CH:1])[N:4]1CN1C[CH3:5] → O=[C:3]=[C:2]1[CH2:1][CH2:5]CN2C[N:4]21 (rearrangement): broken C3–N4, C5–H6; formed C1–C5, C1–H6, C2–N4; barrier 82 ± 2 kcal/mol, ΔE -9 ± 1 kcal/mol

C[C:2]1([CH3:1])B(O)CO[CH2:4][BH:3]1 → C[C:2]1([BH:3][CH3:1])B(O)CO[CH2:4]1 (rearrangement): broken C1–C2, B3–C4; formed C1–B3, C2–C4; barrier 43 ± 1 kcal/mol, ΔE -3 ± 1 kcal/mol

C[C:2]1([CH3:1])BCOC[B:3]1O → C[C:2](BCOC[BH:3]O)=[CH2:1] (rearrangement): broken C1–H4, C2–B3; formed B3–H4; barrier 45 ± 1 kcal/mol, ΔE 22 ± 1 kcal/mol

C[C:1]1(C)B(O)[CH2:5][O:4][CH2:3][BH:2]1 → C[C:1]1(C)B(O)[CH2:5][BH:2][O:4][CH2:3]1 (rearrangement): broken C1–B2, B2–C3, O4–C5; formed C1–C3, B2–O4, B2–C5; barrier 57 ± 1 kcal/mol, ΔE -53 ± 1 kcal/mol